Lowest calculated barriers found (electronic energies, gas phase; relative to separate molecules; products apart, ions in contact; ±0.7 kcal/mol)

{"reactant": "C=C1SCN/C1=C(\\F)OC#N", "reactions_kcal_mol": [{"product": "N#CCC1=C(C(=O)F)NCS1", "reaction_energy": -50, "barrier": 24, "type": "[1,5] shift of a group"}, {"product": "C=N/C(C(=C)S)=C(\\F)OC#N", "reaction_energy": 17, "barrier": 54}, {"product": "C=N/C(C(C)=S)=C(\\F)OC#N", "reaction_energy": 14, "barrier": 63}]}

{"reactant": "C/N=C/C(O)S.N#C/C=N\\C=O", "reactions_kcal_mol": [{"product": "C=N[C@@H](/N=C/C=N\\C=O)[C@@H](O)S", "reaction_energy": -6, "barrier": 38, "type": "addition"}, {"product": "C=N[C@@H](C(=N)/C=N\\C=O)[C@@H](O)S", "reaction_energy": -9, "barrier": 40, "type": "addition"}, {"product": "N#C[C@@H](C/N=C/[C@H](O)S)/N=C\\O", "reaction_energy": -23, "barrier": 48, "type": "addition"}]}

{"reactant": "CBC(C)/C=N/C", "reactions_kcal_mol": [{"product": "CB/C(C)=C\\NC", "reaction_energy": -6, "barrier": 42, "type": "[1,3] hydrogen shift"}, {"product": "CCB(C)/C=N/C", "reaction_energy": -7, "barrier": 48}]}

{"reactant": "CC#CC#[N+]C(C)(C)C", "reactions_kcal_mol": [{"product": "C=C(C)C.CC#CC#[NH+]", "reaction_energy": 25, "barrier": 28}, {"product": "CC#CC#[N+]CC(C)C", "reaction_energy": 6, "barrier": 38}, {"product": "CC=C=C=[N+]1CC1(C)C", "reaction_energy": 30, "barrier": 85}, {"product": "CC#CC1=[N+](C)C1(C)C", "reaction_energy": 25, "barrier": 90}, {"product": "C=C=CC1=[NH+]C(C)(C)C1", "reaction_energy": -6, "barrier": 100}]}

{"reactant": "C/C=C\\N.C=NC(=O)CC", "reactions_kcal_mol": [{"product": "CCC1=NC[C@@H](N)[C@@H](C)O1", "reaction_energy": -30, "barrier": 22, "type": "[4+2] cycloaddition"}, {"product": "C/C=C(\\N)C/N=C(\\O)CC", "reaction_energy": -23, "barrier": 30, "type": "addition"}, {"product": "C=N[C@@](O)(CC)[C@@H](C)C=N", "reaction_energy": -11, "barrier": 32, "type": "addition"}, {"product": "CC/C(O)=N/[C@@H]1[C@@H](C)[C@H]1N", "reaction_energy": -10, "barrier": 38}, {"product": "C=C[C@@H](N)[C@@](O)(CC)N=C", "reaction_energy": -6, "barrier": 38, "type": "addition"}]}

{"reactant": "CO/C(C)=C(/C)CNC(O)F", "reactions_kcal_mol": [{"product": "CO/C(C)=C(/C)CNC=O.F", "reaction_energy": -5, "barrier": 20, "type": "loss of hydrogen fluoride"}, {"product": "C=C=C(C)CNC(O)F.CO", "reaction_energy": 29, "barrier": 79, "type": "loss of methanol"}]}